Calculated reactions, lowest barriers found (gas phase, no zero-point energy; products apart; closed-shell steps only; ±0.7 kcal/mol)

Reactant: NCC1C=CC/C1=C/F
Product: C1=CC2CNC=C2C1.F
Barrier: 47.7 kcal/mol
Reaction energy: +4.6 kcal/mol

Reactant: NCC1C=CC/C1=C/F
Product: C=N.FCC1=CC=CC1
Barrier: 49.9 kcal/mol
Reaction energy: +19.0 kcal/mol

Reactant: NCC1C=CC/C1=C/F
Product: C=C1C=CC/C1=C/F.N
Barrier: 58.5 kcal/mol
Reaction energy: +8.5 kcal/mol

Reactant: NCC1C=CC/C1=C/F
Product: F/C=C1/CC[C@@H]2NC[C@H]12
Barrier: 75.8 kcal/mol
Reaction energy: +7.8 kcal/mol

Reactant: NCC1C=CC/C1=C/F
Product: FC[C@@]12CC=C[C@@H]1CN2
Barrier: 76.1 kcal/mol
Reaction energy: +6.1 kcal/mol

---

Reactant: FC1=C=C2CC=C2CP1
Product: C=C=CCC#CC(F)=P
Barrier: 34.6 kcal/mol
Reaction energy: +1.1 kcal/mol

Reactant: FC1=C=C2CC=C2CP1
Product: C=CC1=C=C=C(F)PC1
Barrier: 40.3 kcal/mol
Reaction energy: +4.1 kcal/mol

Reactant: FC1=C=C2CC=C2CP1
Product: FC1C2=C3CC=C3CP21
Barrier: 44.7 kcal/mol
Reaction energy: +9.4 kcal/mol

Reactant: FC1=C=C2CC=C2CP1
Product: FC1C#CCC=C=CP1
Barrier: 59.4 kcal/mol
Reaction energy: -6.9 kcal/mol

Reactant: FC1=C=C2CC=C2CP1
Product: FC1=CC2=C(C=C2)CP1
Barrier: 78.0 kcal/mol
Reaction energy: -8.5 kcal/mol

---

Reactant: CC1=CCOC(=O)C1(O)CF
Product: C/C(=C/CO[C]O)C(=O)CF
Barrier: 60.3 kcal/mol
Reaction energy: +55.6 kcal/mol

Reactant: CC1=CCOC(=O)C1(O)CF
Product: CC1=CCOC(=O)/C1=C/F.O
Barrier: 76.3 kcal/mol
Reaction energy: +11.5 kcal/mol

Reactant: CC1=CCOC(=O)C1(O)CF
Product: C/C(=C/C=O)C(O)(C=O)CF
Barrier: 79.8 kcal/mol
Reaction energy: +23.3 kcal/mol

Reactant: CC1=CCOC(=O)C1(O)CF
Product: CC1=CCOC(O)(CF)C1=O
Barrier: 97.3 kcal/mol
Reaction energy: +7.1 kcal/mol